Calculated start, saddle point and product (electronic energies, gas phase; ±2 kJ/mol)

O=C1CC(O)(F)S1 → O=C(F)CC(=O)S

Start (Å)
O 0.775 -1.806 1.726
C 0.454 -0.852 1.093
C -0.511 -0.648 -0.056
C -0.213 0.852 -0.210
O 0.286 1.274 -1.418
F -1.308 1.609 0.027
S 0.988 0.871 1.194
H -0.252 -1.231 -0.937
H -1.542 -0.842 0.233
H 1.241 1.178 -1.412

Saddle point (Å), 144 kJ/mol above the start
O 0.819 -1.763 1.562
C 0.666 -0.701 1.015
C -0.501 -0.571 -0.019
C -0.565 0.811 -0.512
O 0.255 1.372 -1.307
F -1.671 1.453 -0.376
S 1.511 0.788 1.216
H -0.305 -1.239 -0.859
H -1.439 -0.837 0.460
H 1.151 1.092 -0.944

Product (Å), -50 kJ/mol from the start
O 0.127 -1.324 1.893
C 0.442 -0.604 0.985
C -0.354 -0.554 -0.320
C -0.812 0.837 -0.645
O -0.249 1.650 -1.296
F -1.989 1.111 -0.065
S 1.892 0.407 1.106
H 0.289 -0.893 -1.130
H -1.203 -1.220 -0.198
H 1.776 0.996 -0.092

Changing bonds at start, saddle and product (Å; atoms numbered as listed): C4–S7 1.85, 2.70, 3.25; O5–H10 0.96, 1.01, 2.44; S7–H10 2.64, 2.21, 1.34


CSCC(=O)CB(O)O → C=C(CSC)OB(O)O ([1,3] shift of a group)

Start (Å)
C -1.064 -1.468 0.397
C -0.199 -0.687 1.370
O 0.254 -1.241 2.348
C 0.078 0.769 1.097
S -0.316 -1.665 -1.243
C -0.987 -0.251 -2.138
B 1.535 1.069 0.499
O 2.237 2.166 0.895
O 2.125 0.308 -0.449
H -1.203 -2.468 0.800
H -2.037 -0.988 0.272
H -0.029 1.287 2.051
H -0.667 1.182 0.413
H -0.719 -0.401 -3.181
H -0.561 0.688 -1.799
H -2.070 -0.234 -2.050
H 1.807 2.662 1.590
H 1.595 -0.452 -0.723

Saddle point (Å), 126 kJ/mol above the start
C -1.146 -1.321 0.489
C -0.253 -0.242 0.996
O 0.864 -0.557 1.536
C -0.287 1.149 0.725
S -0.520 -1.899 -1.115
C -0.924 -0.493 -2.168
B 1.512 0.772 0.816
O 2.262 1.599 1.628
O 2.143 0.406 -0.365
H -1.078 -2.180 1.154
H -2.177 -0.991 0.390
H -0.310 1.756 1.623
H -0.938 1.523 -0.054
H -0.738 -0.823 -3.186
H -0.292 0.365 -1.953
H -1.976 -0.230 -2.069
H 1.819 1.862 2.431
H 1.818 -0.421 -0.726

Product (Å), -61 kJ/mol from the start
C -1.014 -1.079 0.410
C -0.436 0.209 0.893
O 0.731 0.096 1.606
C -1.008 1.398 0.702
S -0.270 -1.638 -1.154
C -0.996 -0.426 -2.269
B 2.000 0.272 1.069
O 3.005 0.570 1.934
O 2.298 0.151 -0.244
H -0.820 -1.872 1.129
H -2.089 -0.992 0.262
H -0.546 2.302 1.067
H -1.955 1.466 0.188
H -0.589 -0.624 -3.257
H -0.731 0.585 -1.966
H -2.079 -0.536 -2.299
H 2.674 0.697 2.824
H 1.606 -0.305 -0.741

Bond lengths, start to saddle to product (Å; atoms in order): C4–B7 1.60, 1.84, 3.23; O3–B7 3.22, 1.65, 1.39